Easiest reactions found, calculated (electronic energies, gas phase; reactants and products apart; closed-shell steps only; machine-learned potential)

**C1=C2CP2CC1.C=C(S)P(C)O**
- CP(O)C(=S)C[C@@H]1CCP2C[C@@H]12: energy change -267 ± 4 kJ/mol, Ea = 26 ± 4 kJ/mol  (addition)
- CP(O)[C@@](C)(S)[C@@]12C=CCP1C2: energy change -250 ± 4 kJ/mol, Ea = 138 ± 4 kJ/mol  (addition)
**F[C@@H]1C[C@@H](Cl)O1**
- Cl.FC1C=CO1: energy change 126 ± 2 kJ/mol, Ea = 226 ± 2 kJ/mol  (loss of hydrogen chloride)
- C=CCl.O=CF: energy change 10 ± 2 kJ/mol, Ea = 241 ± 2 kJ/mol  (retro-[2+2] cycloaddition)
- O=CCC(F)Cl: energy change -40 ± 2 kJ/mol, Ea = 247 ± 2 kJ/mol
- C=CF.O=CCl: energy change 44 ± 2 kJ/mol, Ea = 259 ± 2 kJ/mol  (retro-[2+2] cycloaddition)
- ClC1C=CO1.F: energy change 120 ± 2 kJ/mol, Ea = 267 ± 2 kJ/mol  (loss of hydrogen fluoride)
- OC(F)/C=C/Cl: energy change -23 ± 2 kJ/mol, Ea = 393 ± 2 kJ/mol
**C1CC1.CC(O)C(N)=O**
- C[C@@H](O)[C@@](N)(O)C1CC1: energy change -2 ± 3 kJ/mol, Ea = 317 ± 3 kJ/mol  (addition)
**C=C/C=C/OC.N#C/C=C\Cl**
- CO[C@@H]1C=CC[C@@H](Cl)[C@H]1C#N: energy change -176 ± 3 kJ/mol, Ea = 84 ± 3 kJ/mol  ([4+2] cycloaddition)
**CC(Cl)(O/C=C\O)C(=O)O**
- C/C(Cl)=C(\O)OC(O)C=O: energy change 42 ± 3 kJ/mol, Ea = 183 ± 3 kJ/mol  ([3,3] sigmatropic shift)
**C/C([SiH3])=C\NS**
- C=C([SiH3])C=N.S: energy change 28 ± 2 kJ/mol, Ea = 212 ± 9 kJ/mol  (loss of hydrogen sulfide)
- CC([SiH3])/C=N/S: energy change -8 ± 2 kJ/mol, Ea = 271 ± 2 kJ/mol  ([1,3] hydrogen shift)
**CC(S)=C=CCF**
- CC(=S)/C=C\CF: energy change -68 ± 2 kJ/mol, Ea = 189 ± 2 kJ/mol  ([1,3] hydrogen shift)
- CC1=C(CCF)S1: energy change 40 ± 2 kJ/mol, Ea = 229 ± 2 kJ/mol
- CC#CC(S)CF: energy change 3 ± 2 kJ/mol, Ea = 235 ± 2 kJ/mol  ([1,3] shift of a group)
- C=C/C(F)=C(\C)S: energy change -74 ± 2 kJ/mol, Ea = 241 ± 2 kJ/mol  ([1,3] shift of a group)
- CC#C/C=C/F.S: energy change 72 ± 2 kJ/mol, Ea = 264 ± 2 kJ/mol  (loss of hydrogen sulfide)
- C=C=C=C(C)S.F: energy change 69 ± 2 kJ/mol, Ea = 305 ± 2 kJ/mol  (loss of hydrogen fluoride)
- C#CC(C)=S.CF: energy change 98 ± 2 kJ/mol, Ea = 357 ± 2 kJ/mol  (loss of fluoromethane)
**N#C/C=C/CCl.[SiH4]**
- [SiH3]N=C=CCCCl: energy change -84 ± 2 kJ/mol, Ea = 197 ± 2 kJ/mol  (addition)
- [SiH3]/N=C/C=C/CCl: energy change -89 ± 2 kJ/mol, Ea = 223 ± 2 kJ/mol  (addition)
- N#CCC([SiH3])CCl: energy change -121 ± 2 kJ/mol, Ea = 235 ± 2 kJ/mol  (addition)
- N=C=CC([SiH3])CCl: energy change -13 ± 2 kJ/mol, Ea = 247 ± 2 kJ/mol  (addition)
- N#C/C=C/C([SiH3])Cl.[H][H]: energy change 24 ± 2 kJ/mol, Ea = 312 ± 2 kJ/mol